Calculated reactions, lowest barriers found (gas phase, no zero-point energy; relative to separate molecules; products apart, ions in contact; closed-shell steps only; machine-learned potential)

C=C1C=C=C(CS)CO1

| product | barrier (kJ/mol) | reaction energy (kJ/mol) |
|---|---|---|
| C=C1C=CC2(CO1)CS2 | 53 ± 3 | -188 ± 3 |
| C#CC(=C)CS.C=C=O | 141 ± 3 | +9 ± 3 |


C#C[C@@H]1CO[C@H]1C

| product | barrier (kJ/mol) | reaction energy (kJ/mol) |
|---|---|---|
| C#CC=C.CC=O | 241 ± 8 | +19 ± 1 |
| C#C/C=C/C.C=O | 259 ± 1 | +41 ± 1 |
| C#CC(C=C)CO | 269 ± 1 | -22 ± 1 |
| C=C=CCOC=C | 290 ± 1 | -3 ± 1 |
| C#C/C(=C\C)CO | 338 ± 1 | -45 ± 1 |
| C[C@@H]1O[C@H]1C1=CC1 | 367 ± 1 | +81 ± 1 |


CN/C=C(\CO)CP(C)[SiH3]

| product | barrier (kJ/mol) | reaction energy (kJ/mol) |
|---|---|---|
| C=C(/C=N/C)CP(C)[SiH3].O | 163 ± 3 | +18 ± 3 |
| C=C(CO)CNC.C=P[SiH3] | 222 ± 3 | +143 ± 3 |
| C/N=C/C(CO)CP(C)[SiH3] | 234 ± 3 | -15 ± 3 |
| CNCC1(CO)CP(C)[SiH2]1 | 240 ± 3 | -7 ± 3 |


C/C=C/OCC.CC(Cl)C1=CNO1

| product | barrier (kJ/mol) | reaction energy (kJ/mol) |
|---|---|---|
| CCO[C@@H](CC)[C@@]1([C@H](C)Cl)C=NO1 | 108 ± 4 | -151 ± 4 |
| CCO[C@@H](CC)[C@@]1([C@@H](C)Cl)C=NO1 | 117 ± 4 | -148 ± 4 |


C[BH-](C)[O+]1CC1N(C)C

| product | barrier (kJ/mol) | reaction energy (kJ/mol) |
|---|---|---|
| CCBOC(C)N(C)C | 198 ± 3 | -236 ± 3 |
| CBOC(CC)N(C)C | 234 ± 3 | -240 ± 3 |


CC1C=NNCO1

| product | barrier (kJ/mol) | reaction energy (kJ/mol) |
|---|---|---|
| C=N/N=C\C(C)O | 258 ± 2 | +31 ± 2 |
| CC(C=N)OC=N | 275 ± 9 | -64 ± 2 |
| C/C=C/NNC=O | 330 ± 3 | -20 ± 2 |
| CC1[C]NNCO1 | 330 ± 2 | +147 ± 2 |


O=C(OC(F)Cl)C1COC1

| product | barrier (kJ/mol) | reaction energy (kJ/mol) |
|---|---|---|
| O=C(Cl)C1COC1.O=CF | 155 ± 3 | +23 ± 3 |
| C=CC(=O)OC(F)Cl.C=O | 206 ± 3 | +30 ± 3 |
| C=C(CO)C(=O)OC(F)Cl | 320 ± 3 | -58 ± 3 |
| OC(OC(F)Cl)=C1COC1 | 330 ± 3 | +114 ± 3 |


C/C=C1\NCCC1(N)Br

| product | barrier (kJ/mol) | reaction energy (kJ/mol) |
|---|---|---|
| C/C=C1\NCCC1=[NH2+].[Br-] | 66 ± 3 | +22 ± 3 |
| CCC1(Br)NCCC1=N | 189 ± 3 | -19 ± 3 |
| C=CC(N)(Br)C(=N)CC | 339 ± 9 | +54 ± 3 |
| C/C=C(\NCC)C(=N)Br | 432 ± 3 | +51 ± 3 |


N/C(=N/O)C1CC=NO1

| product | barrier (kJ/mol) | reaction energy (kJ/mol) |
|---|---|---|
| N=C(NO)C1CC=NO1 | 226 ± 3 | +27 ± 3 |
| N[C@]1(N=O)[C@@H]2C[C@H]1NO2 | 272 ± 3 | +219 ± 3 |
| N=C1[C@@H]2C[C@@H](NO2)N1O | 301 ± 3 | +78 ± 3 |
| N/C(=N/O)C1C[C]NO1 | 317 ± 3 | +146 ± 3 |
| NC1=CCC(N=O)N1O | 324 ± 9 | +112 ± 3 |


C=C1C=C=NCC(C)N1

| product | barrier (kJ/mol) | reaction energy (kJ/mol) |
|---|---|---|
| C=CCN=C=CC(C)=N | 221 ± 3 | -47 ± 3 |
| CC1=NC(C)CN=C=C1 | 225 ± 3 | -25 ± 3 |
| C/C=C/N=C=CC(C)=N | 307 ± 3 | -68 ± 3 |


CCC1NC=C(C)N1

| product | barrier (kJ/mol) | reaction energy (kJ/mol) |
|---|---|---|
| CC/C=N\CC(C)=N | 287 ± 3 | +23 ± 2 |
| CC/C=N\C(C)C=N | 291 ± 2 | +38 ± 2 |
| CC.Cc1c[nH]cn1 | 328 ± 2 | -46 ± 2 |


CC/C([SiH2]N)=C(/Cl)N(C)CN

| product | barrier (kJ/mol) | reaction energy (kJ/mol) |
|---|---|---|
| C=N.CCC([SiH2]N)/C(Cl)=N/C | 169 ± 3 | +53 ± 3 |
| C/C=C([SiH2]N)\C(Cl)=N\C.CN | 204 ± 3 | +56 ± 3 |